Hydrogen shift, calculated reaction energy and barrier (gas phase, no zero-point energy; closed-shell steps only; from a machine-learned potential, ±0.6 kcal/mol)

reaction energy, barrier in kcal/mol
COC1[BH2-][O+]=C(C)C(Cl)=C1F → CO[C@@H]1BOC(C)=C(Cl)[C@@H]1F: -28.7, 18.4
C1=CNC=CC1 → C1=C[NH2+]C=C[CH-]1: 45.7, 57.3
OCC1C=CNC=C1 → OC[C-]1C=C[NH2+]C=C1: 46.9, 59.1
O=C(O)CC1C=CNC=C1 → O=C(O)C[C-]1C=C[NH2+]C=C1: 47.3, 60.3
CSC1C=CNC=C1 → CS[C-]1C=C[NH2+]C=C1: 47.8, 61.0
CC[C@@]1(C)C[C@H]2CN2N1 → CC[C@@]1(C)C[C@H]2[CH-]N2[NH2+]1: 58.7, 61.5
CCC1=CSCC1=O → CCC1C=[S+]C=C1[O-]: 32.9, 61.8
C/C(O)=C1\PCCS1 → C/C(O)=C1\[P-]CC[SH+]1: 56.7, 62.5
CSC1=C(Cl)CN(C)N1 → CSC1=C(Cl)[CH-]N(C)[NH2+]1: 46.2, 67.1
N=CC(F)C1=CCCO1 → N=CC(F)C1=C[CH-]C[OH+]1: 63.6, 83.7